[1,3] shift of a group: 6 computed examples (electronic energies, gas phase; closed-shell steps only; machine-learned potential)

barrier, reaction energy in kcal/mol
CN/C(=C\C(C)=N)SC>>CNC(=S)C(C)C(C)=N  64.7 ± 2.1  -15.2 ± 0.6
O=C1CC([N+](=O)[O-])C(=O)O1>>O=C1CC=[N+]([O-])OC(=O)O1  57.9 ± 0.7  24.8 ± 0.7
C=C(OC)SCO>>COC(=S)CCO  63.9 ± 0.5  -16.9 ± 0.5
CN1C=C(NO)CO1>>C/N=C/C1(NO)CO1  35.0 ± 2.1  -20.8 ± 0.6
CCN([SiH3])/C=N/OC>>CC/N=C/N([SiH3])OC  20.5 ± 0.6  7.8 ± 0.6
CCC1(Cl)C=C1Br>>CCC1=C(Br)C1Cl  28.4 ± 0.5  -2.6 ± 0.5